Isomers by computed energy, eV (gas phase, electronic energies; best shapes found; ±0.018 eV)

isomer,energy
CCC=[N+](C)C,0.00
C=[N+](C)CCC,0.26
CC1C[N+]1(C)C,0.63